Computed reactions, easiest found (gas phase, electronic energies; products apart, ions in contact; from a machine-learned potential)

Reactions of C=CCN(OC(F)(F)F)C(=O)O

| product | barrier (kcal/mol) | reaction energy (kcal/mol) |
|---|---|---|
| C=CCNOC(F)(F)F.O=C=O | 42.1 ± 0.8 | -4.4 ± 0.8 |
| C=C/C=N\C(O)(O)OC(F)(F)F | 53.5 ± 0.8 | -17.8 ± 0.8 |
| CC1CN(OC(F)(F)F)C(=O)O1 | 61.4 ± 0.8 | -11.2 ± 0.8 |
| C=C/C=N\C(=O)O.OC(F)(F)F | 64.3 ± 0.9 | -24.9 ± 0.8 |
| O=C1OCCCN1OC(F)(F)F | 66.7 ± 0.8 | -5.7 ± 0.8 |
| C=C=C.OC(O)=NOC(F)(F)F | 70.6 ± 0.8 | 41.0 ± 0.8 |
| O=C(O)N1CC1COC(F)(F)F | 71.2 ± 2.2 | -23.9 ± 0.8 |

---

Reactions of O=C(O)N(Cl)C1CC1

| product | barrier (kcal/mol) | reaction energy (kcal/mol) |
|---|---|---|
| ClNC1CC1.O=C=O | 37.8 ± 0.6 | -4.7 ± 0.6 |
| O=C(O)/N=C/CCCl | 52.9 ± 2.1 | -34.8 ± 0.6 |
| C=CCO/C(O)=N/Cl | 65.4 ± 0.6 | 8.9 ± 0.6 |
| O=C(O)N1CC1CCl | 73.5 ± 2.1 | -21.1 ± 0.6 |
| O/C(=N\Cl)OC1CC1 | 76.7 ± 0.6 | 15.6 ± 0.6 |

---

Reactions of CC#CN(C(=O)O)C(F)(F)F

| product | barrier (kcal/mol) | reaction energy (kcal/mol) |
|---|---|---|
| CC=C=NC(F)(F)F.O=C=O | 37.1 ± 0.8 | -18.5 ± 0.8 |
| CC#CN=C(F)F.O=C(O)F | 69.4 ± 0.8 | 21.6 ± 0.8 |

---

Reactions of CC(C)N(C=O)C(=O)O

| product | barrier (kcal/mol) | reaction energy (kcal/mol) |
|---|---|---|
| CC(C)NC=O.O=C=O | 48.8 ± 0.6 | -4.2 ± 0.6 |
| C=CC.O=CN=C(O)O | 61.4 ± 0.6 | 33.3 ± 0.6 |
| CC(C)O/C=N/C(=O)O | 63.5 ± 0.7 | 14.3 ± 0.6 |
| C=CC.O=C(O)/N=C\O | 70.1 ± 0.6 | 30.9 ± 0.6 |

---

Reactions of C=CCN(C(=O)O)N(C)C

| product | barrier (kcal/mol) | reaction energy (kcal/mol) |
|---|---|---|
| C=CCNN(C)C.O=C=O | 44.1 ± 0.7 | 3.9 ± 0.7 |
| C=CCO/C(O)=N/N(C)C | 54.7 ± 0.7 | 17.4 ± 0.7 |
| C=CCN=C(O)O.C=NC | 63.4 ± 0.7 | 14.5 ± 0.7 |
| C=C/C=N/C(=O)O.CNC | 65.7 ± 0.7 | 0.6 ± 0.7 |
| CN(C)N1CCCOC1=O | 79.3 ± 0.7 | -6.2 ± 0.7 |

---

Reactions of O=C(O)N[N+](=O)[O-]

| product | barrier (kcal/mol) | reaction energy (kcal/mol) |
|---|---|---|
| O=C(O)/N=[N+](\[O-])O | 37.0 ± 0.5 | 10.7 ± 0.5 |
| N=[N+]([O-])OC(=O)O | 40.2 ± 0.5 | 10.8 ± 0.5 |
| N[N+](=O)[O-].O=C=O | 43.7 ± 0.5 | -12.0 ± 0.5 |
| O=[N+]([O-])N=C(O)O | 46.5 ± 0.5 | 4.0 ± 0.5 |
| N=C(O)O[N+](=O)[O-] | 47.8 ± 0.5 | 30.8 ± 0.5 |
| O.O=C=N[N+](=O)[O-] | 54.2 ± 0.5 | 28.6 ± 0.5 |
| N=C=O.O=[N+]=O.[OH-] | 78.2 ± 2.1 | 68.7 ± 2.1 |